Computed reactions and their energies (electronic energies, gas phase; reactants and products apart; closed-shell steps only; from a machine-learned potential, ±0.7 kcal/mol)

# C[C@]1(O)C[C@H]1C(Cl)(CF)CF

| product | reaction energy (kcal/mol) |
|---|---|
| C[C@]1(O)C[C@H]1/C(=C/F)CF.Cl | 16.6 |
| C[C@]1(O)C[C@H]1[C@@](F)(CF)CCl | -1.0 |
| CC1(O)CC1=C(CF)CF.Cl | 28.0 |
| C=C(O)C(C)C(Cl)(CF)CF | -7.7 |
| CC1=CC1C(Cl)(CF)CF.O | 34.4 |
| C.O=C1CC1C(Cl)(CF)CF | 26.3 |

# CN[C@]1(Cl)C[C@H](O)O1

| product | reaction energy (kcal/mol) |
|---|---|
| C/N=C1\CC(O)O1.Cl | 10.1 |
| CNC(=O)CC(O)Cl | -32.2 |
| C=C(Cl)NC.O=CO | 1.0 |
| CNC(O)(Cl)CC=O | -10.0 |

# CC1(C)COC(=O)C(=O)N1

| product | reaction energy (kcal/mol) |
|---|---|
| CC1(C)COC(=O)C(O)=N1 | 7.0 |
| C=C(C)COC(=O)C(=N)O | 20.2 |
| C=C(C)COC(=O)C(N)=O | 7.8 |
| C[C@]12CO[C@](O)(C1)C(=O)N2 | 6.3 |
| COC(=O)C(=O)N=C(C)C | 17.1 |

# CC(N)(F)C=S.O=C1BOC1F

| product | reaction energy (kcal/mol) |
|---|---|
| CC(F)(C=S)NC(=O)BOCF | -40.0 |